[1,5] hydrogen shift: 13 computed examples (gas phase, no zero-point energy; closed-shell steps only; machine-learned potential)

(reaction energy, barrier; kJ/mol)
CC1C(=S)/C1=C\S → CC1C(S)=C1C=S: 18 ± 2, 54 ± 2
C/C=C(C)\C(OC)=C(/O)Cl → CC/C(C)=C(/OC)C(=O)Cl: -76 ± 3, 97 ± 3
C=C1OCC/C1=C(/N)CS → CC1=C(C(=N)CS)CCO1: -13 ± 3, 110 ± 3
C=C=C1OCC(S)C1=S → C#CC1=C(S)C(S)CO1: 8 ± 3, 137 ± 3
C#C/C(=C(\O)Cl)C(N)N → C=C=C(C(=O)Cl)C(N)N: -71 ± 3, 153 ± 3
C/C=C(/OC)C(=O)CS → C=C/C(OC)=C(\O)CS: 42 ± 3, 155 ± 3
O=NCOC1=CC=C(F)C1 → O=NCOC1C=CC(F)=C1: 28 ± 3, 166 ± 3
CC/N=N\c1c(O)c[nH]c1F → C/C=N\N=C1\C(O)=CNC1F: -40 ± 3, 169 ± 3
C#CC1=C(C)C1(Br)OC → C=C=C1C(=C)C1(Br)OC: 28 ± 3, 235 ± 3
O=C=C1C=CCCO1 → O=CC1=CC=CCO1: -51 ± 1, 241 ± 1
C=C(O)/C(C=N)=C(/C)S → C=C(O)/C(=C/N)C(C)=S: -35 ± 3, 252 ± 3
O=C=C1CC1C#CN=O → O=C=C1CC1=C=C=NO: -25 ± 3, 257 ± 3
NC1=NCCN=C1 → [NH3+]C1=CN=CC[N-]1: 201 ± 2, 412 ± 2